Calculated start, saddle point and product (gas phase, no zero-point energy; ±2 kcal/mol)

C=C=C(C)C(S)N=S → C=C=C(C)C([S-])[NH+]=S ([1,3] hydrogen shift)

Start (Å)
C -1.44 0.25 -2.36
C -0.66 0.16 -1.31
C 0.10 0.08 -0.25
C 1.60 0.03 -0.33
C -0.57 -0.01 1.10
S -0.03 1.27 2.28
N -0.25 -1.30 1.70
S -1.45 -2.19 2.17
H -1.74 1.22 -2.75
H -1.80 -0.63 -2.87
H 1.98 -0.84 0.20
H 2.03 0.92 0.13
H 1.93 -0.01 -1.36
H -1.65 0.14 1.00
H 1.23 0.83 2.38

Saddle point (Å), 24.4 kcal/mol above the start
C -1.45 0.24 -2.42
C -0.67 0.19 -1.38
C 0.10 0.16 -0.31
C 1.60 0.15 -0.39
C -0.57 0.12 1.03
S 0.04 1.29 2.28
N -0.07 -1.01 1.87
S -1.07 -2.09 2.48
H -1.77 1.19 -2.83
H -1.79 -0.67 -2.91
H 2.00 -0.72 0.14
H 2.00 1.04 0.09
H 1.93 0.11 -1.42
H -1.65 0.09 0.95
H 0.66 -0.18 2.55

Product (Å), +6.7 kcal/mol from the start
C -1.38 0.23 -2.45
C -0.63 0.19 -1.37
C 0.09 0.19 -0.28
C 1.60 0.21 -0.31
C -0.62 0.19 1.04
S -0.15 1.44 2.23
N -0.18 -0.87 1.94
S -1.13 -1.96 2.67
H -1.70 1.17 -2.87
H -1.69 -0.68 -2.94
H 2.01 -0.68 0.18
H 1.97 1.09 0.21
H 1.96 0.22 -1.33
H -1.69 0.09 0.92
H 0.82 -0.89 2.10

Changing bonds at start, saddle and product (Å; atoms numbered as listed): S6-H15 1.34, 1.62, 2.54; N7-H15 2.68, 1.30, 1.01